Calculated relative energies of isomers, kcal/mol (gas phase, electronic energies; best shapes found; from a machine-learned potential)

isomer,energy
CCOC(=O)C#CCO,0.0
CCOC#CC(=O)CO,18.4 ± 0.4
CC1OC1=C=C(O)CO,34.4 ± 0.4

isomer,energy
CC[C@@H](CO)[C@@H]1ON=C[C@@H]1F,0.0
CC[C@@H]1CO[C@](F)(CN=O)C1,4.2 ± 0.8
CCC(/C=C(F)/C=N/O)CO,9.1 ± 0.8
CCC(/C=C(\F)CN=O)CO,25.7 ± 0.8
CC[C@@H]1CO[C@H]1[C@@H](F)CN=O,32.5 ± 0.8
CC[C@@H]1CO[C@@H]1[C@H](F)CN=O,33.3 ± 0.8

isomer,energy
Cc1ccc(CC(=O)/C=C\O)cc1,0.0
Cc1ccc(C/C(O)=C/C=O)cc1,0.1 ± 0.5
CC1=C[C@@H]2OC=CC(=O)C[C@H]2C=C1,33.2 ± 0.6

isomer,energy
CC1N=C1C1=CCOC1=S,0.0
C=CN=C=C(C=S)CC=O,2.4 ± 0.7
CC1N=C1C(=C=S)CC=O,16.6 ± 0.7
CC1N=C1C(=C=S)/C=C\O,17.2 ± 0.7
CC1=NC/1=C(/[C]S)CC=O,58.1 ± 0.7
C[C@@H]1C2=C3C[C@@H](OC3=S)N21,61.7 ± 0.7

isomer,energy
O=C(/C=C\[SiH2]O)CC1CCC1,0.0
CCC/C=C\C(=O)/C=C(\O)[SiH3],27.5 ± 0.8
O=C(/C=C(\O)[SiH3])CC1CCC1,33.1 ± 0.8
O=C([SiH3])/C=C(\O)CC1CCC1,35.4 ± 0.8

isomer,energy
C=N/C=C(/S)C=O,0.0
C=N/C=C(\S)C=O,0.3 ± 0.5
C=NC1OC=C1S,27.6 ± 0.5
C=[NH+]C1OC=C1[S-],57.4 ± 0.5